Calculated relative energies of isomers, kcal/mol (gas phase, electronic energies; best shapes found; machine-learned potential)

isomer,energy
CCC1=NSCCC1(F)CC,0.0
C/C=C1\NSCCC1(F)CC,9.2 ± 0.8
C=C[C@](F)(CC)[C@H](CC)N=S,42.3 ± 2.1

isomer,energy
CN[C@](C)(F)O[C@](C)(F)C=S,0.0
CN[C@](C)(F)O[C@@]1(C)S[C@@H]1F,4.1 ± 0.8
C=C(O[C@@](C)(F)NC)[C@@H](F)S,9.2 ± 0.8

isomer,energy
CCN(C=O)CC(C)(C)Cl,0.0
CCN1COCC(C)(Cl)C1,18.6 ± 0.7
CCN1COCC(CCl)C1,27.4 ± 0.7
[CH]N(CC)CC(C)(Cl)CO,61.5 ± 0.7

isomer,energy
S=C1CC=NCO1,0.0
C=NC1CC(=O)S1,0.3 ± 0.5
SC1=CC=NCO1,3.8 ± 0.5
O=C/N=C\CC=S,10.0 ± 0.5
S[C@]12C[C@H]1N=CO2,12.2 ± 0.5
OC/N=C\C=C=S,22.7 ± 0.5

isomer,energy
CNC(NN)C(N)=C=O,0.0
CNC(C#CON)NN,69.7 ± 0.6
C[NH2+]C(C#CON)[N-]N,124.6 ± 0.7

isomer,energy
NC1=NN1CO,0.0
N=C1NN1CO,0.3 ± 0.4
OC[N-]C1=N[NH2+]1,14.4 ± 0.4

isomer,energy
COC(O)=C=CN,0.0
COC#CC(N)O,14.7 ± 0.5
COC1=[C-]C(O)[NH2+]1,51.3 ± 0.5

isomer,energy
CC1(C)CC[SiH2]O1,0.0
CC(C)(O)/C=C/[SiH3],46.5 ± 0.5
CC(C)=CC(O)[SiH3],53.5 ± 0.5
C=C(C)CC(O)[SiH3],55.9 ± 0.5
CC1(C)CC([SiH3])O1,58.4 ± 0.5
CC(C)(O)CC=[SiH2],64.8 ± 0.5

isomer,energy
CCC1(N)CCNC1,0.0
CC[C@H]1CNC[C@H]1N,0.7 ± 0.6
CCC(N)(C=N)CC,2.5 ± 0.6
CCC(=N)CCNC,7.7 ± 0.6
C=NCCC(N)CC,11.7 ± 0.6
CCC1(N)[CH-]C[NH2+]C1,67.2 ± 0.6

isomer,energy
NCC(=S)C(O)=C(N)N,0.0
NC(N)/C(O)=C(\[S-])C=[NH2+],15.8 ± 0.6
NCC(=S)C(=O)C(N)N,17.7 ± 0.6
NC(N)C1(O)NCC1=S,26.5 ± 0.7